Isomers, calculated energies in eV (electronic energies, gas phase; best shapes found; from a machine-learned potential, ±0.012 eV)

isomer,energy
C#CC(=O)C(C)O,0.00
C#CC(O)(O)C=C,0.51
C#C[C@@]1(O)O[C@H]1C,0.85
CC1OC=C=C1O,0.87
C=C=C(O)OC=C,0.90